Computed reactions, easiest found (gas phase, electronic energies; relative to separate molecules; products apart, ions in contact; closed-shell steps only; machine-learned potential)

O=c1oocc1[SiH3]
- O=CC1([SiH3])OC1=O: Ea = 121 ± 9 kJ/mol   energy change -76 ± 2 kJ/mol

* * *

C=CC(Cl)/C(C)=N/C(C)C
- C=C/C=C(/C)N=C(C)C.Cl: Ea = 255 ± 3 kJ/mol   energy change 33 ± 3 kJ/mol
- C=C=C/C(C)=N/C(C)C.Cl: Ea = 280 ± 9 kJ/mol   energy change 105 ± 3 kJ/mol
- C=C1C(Cl)CCN1C(C)C: Ea = 317 ± 9 kJ/mol   energy change -47 ± 3 kJ/mol
- C.C=CC(Cl)C(=C)/N=C/C: Ea = 324 ± 3 kJ/mol   energy change 84 ± 3 kJ/mol

* * *

CC#C[C@@H](CCCl)[C@@H](Cl)C=N
- CC#C/C(=C\C(N)Cl)CCCl: Ea = 208 ± 3 kJ/mol   energy change -15 ± 3 kJ/mol
- C=C[C@H](C#CC)[C@@H](Cl)C=N.Cl: Ea = 262 ± 3 kJ/mol   energy change 81 ± 3 kJ/mol
- CC#CC(CCCl)/C(Cl)=C\N: Ea = 275 ± 3 kJ/mol   energy change 0 ± 3 kJ/mol

* * *

C=C1OCc2ncc(C)nc21
- C#Cc1nc(C)cnc1CO: Ea = 368 ± 3 kJ/mol   energy change 110 ± 3 kJ/mol
- CC1=C=[N+]=C2COC(C)=C2[N-]1: Ea = 554 ± 4 kJ/mol   energy change 272 ± 9 kJ/mol

* * *

O=C(Cl)CC1CC1.[CH2-][S+](C)C
- C[S+](C)CC(=O)CC1CC1.[Cl-]: Ea = 24 ± 3 kJ/mol   energy change -141 ± 3 kJ/mol

* * *

C=C(O)C1(C)CCC1=O
- C=C=O.CC1=C(O)CC1: Ea = 175 ± 2 kJ/mol   energy change 133 ± 2 kJ/mol
- C[C@@]12CC[C@]1(O)CC2=O: Ea = 193 ± 2 kJ/mol   energy change 30 ± 2 kJ/mol
- C=C(C)C(=C)O.C=C=O: Ea = 225 ± 2 kJ/mol   energy change 98 ± 2 kJ/mol
- C=C1O[C@@]2(O)CC[C@@]12C: Ea = 229 ± 2 kJ/mol   energy change 65 ± 2 kJ/mol
- C/C(O)=C(/C)CC=C=O: Ea = 248 ± 2 kJ/mol   energy change 19 ± 2 kJ/mol
- CC1(CCC=O)CC1=O: Ea = 283 ± 2 kJ/mol   energy change 73 ± 2 kJ/mol
- C=C(O)C(=C)CCC=O: Ea = 308 ± 2 kJ/mol   energy change 13 ± 2 kJ/mol
- C#CO.CC1=C(O)CC1: Ea = 362 ± 2 kJ/mol   energy change 274 ± 2 kJ/mol
- C=C=O.CC1CCC1=O: Ea = 384 ± 2 kJ/mol   energy change 79 ± 2 kJ/mol

* * *

C=NC([SiH2]OC)N1CO1
- C=N/C=N\CO[SiH2]OC: Ea = 60 ± 3 kJ/mol   energy change -318 ± 3 kJ/mol
- C=N/C=N\[SiH2]OC.C=O: Ea = 80 ± 3 kJ/mol   energy change -192 ± 3 kJ/mol
- C=N/C=N/[SiH2]OC.C=O: Ea = 83 ± 3 kJ/mol   energy change -195 ± 3 kJ/mol
- C=N/C(=N/CO)[SiH2]OC: Ea = 175 ± 9 kJ/mol   energy change -207 ± 3 kJ/mol
- C=N/C(=N\CO)[SiH2]OC: Ea = 207 ± 3 kJ/mol   energy change -201 ± 3 kJ/mol

* * *

C#CC(=O)NS.N#CNC=O
- O=CN=C=N/C=C/C(=O)NS: Ea = 151 ± 3 kJ/mol   energy change -125 ± 3 kJ/mol
- C#C/C(=N/S)OC(=N)NC=O: Ea = 151 ± 3 kJ/mol   energy change -31 ± 3 kJ/mol
- C#C/C(O)=N/S.N=C=NC=O: Ea = 200 ± 3 kJ/mol   energy change 74 ± 3 kJ/mol